Lowest calculated barriers found (gas phase, no zero-point energy; relative to separate molecules; products apart, ions in contact; from a machine-learned potential)

reaction, barrier, reaction energy (kJ/mol)
C/C=N/C(C)CN(C)O >> C[C@@H]1CN(C)O[C@H](C)N1  197 ± 3  -56 ± 3
C/C=N/C(C)CN(C)O >> C/C=N/C(C)/C=N/C.O  252 ± 3  -99 ± 3
C/C=N/C(C)CN(C)O >> C=NCC(C)/N=C/C.O  267 ± 3  -88 ± 3
C/C=N/C(C)CN(C)O >> C/C=N/C(C)O.C=NC  283 ± 9  -51 ± 3
CC(C)(C[OH2+])c1ccco1 >> CC(C)(CO)C1=[O+]C=CC1  52 ± 2  -9 ± 2
CC(C)(C[OH2+])c1ccco1 >> CC(C)(CO)C1=[O+]CC=C1  124 ± 2  -45 ± 2
CC(C)(C[OH2+])c1ccco1 >> CC1(C)C[O+]2C=CC=C21.O  137 ± 2  132 ± 2
CC(C)(C[OH2+])c1ccco1 >> CC(C)(C=C=CC=[OH+])CO  210 ± 2  67 ± 2
C/C(N)=N/O.N=C/C(Cl)=C\N >> CC(N)(NO)C(Cl)(C=N)C=N  133 ± 3  33 ± 3
C/C(N)=N/O.N=C/C(Cl)=C\N >> C/C(N)=N/O[C@@H](N)[C@@H](Cl)C=N  205 ± 3  -52 ± 3
C/C(N)=N/O.N=C/C(Cl)=C\N >> C[C@@](N)(N=O)[C@](Cl)(C=N)CN  206 ± 3  52 ± 3
C/C(N)=N/O.N=C/C(Cl)=C\N >> C/C(=N/O)N/C=C(/Cl)C=N.N  248 ± 3  11 ± 3
C/C(N)=N/O.N=C/C(Cl)=C\N >> C[C@@H](N)N(O)C(Cl)(C=N)C=N  251 ± 3  44 ± 3